Calculated reactions and barriers (gas phase, electronic energies; reactants and products apart; closed-shell steps only)

O=C=[N:1][O:2]C1=C([SH:3])SC1 → C1SC(=[S:3])C1=[O:2].O=C=[NH:1] (loss of isocyanic acid): broken N1-O2, S3-H4; formed N1-H4; energy change -2.65 ± 0.03 eV; Ea = 0.12 ± 0.03 eV

O=C=NOC1=C(S)[S:1][CH2:2]1 → O=C=NOC(C(S)=[S:1])=[CH2:2] (ring opening): broken S1-C2; energy change -0.38 ± 0.03 eV; Ea = 1.09 ± 0.03 eV

CC1=C[CH2:1][CH:2]2[O:3][N:4]12 → C/C(C=[CH2:1])=[N:4]/[CH:2]=[O:3] (rearrangement): broken C1-C2, O3-N4; energy change -1.77 ± 0.02 eV; Ea = 0.88 ± 0.09 eV

C[C:1]1=[CH:2]CC2[O:3][N:4]21 → C[C@:1]12[C@@H:2]3C[C@H]([O:3]1)[N:4]23 (rearrangement): broken O3-N4; formed C1-O3, C2-N4; energy change 0.18 ± 0.02 eV; Ea = 2.21 ± 0.09 eV

C[C@H]([C@@H](O)Br)[C@@:1](C)([OH:2])[NH:3]C=[O:4] → C(=[NH:3])[OH:4].C[C@H]([C@@H](O)Br)[C:1](C)=[O:2] (fragmentation): broken C1-N3, O2-H5; formed O4-H5; energy change 0.95 ± 0.03 eV; Ea = 1.31 ± 0.03 eV

C[C@](O)(NC=O)[C@H:1](C)[C@@H:2](O)[Br:3] → CC(O)(NC=O)/[C:1](C)=[CH:2]/O.[BrH:3] (loss of hydrogen bromide): broken C1-H4, C2-Br3; formed Br3-H4; energy change 1.08 ± 0.03 eV; Ea = 1.81 ± 0.03 eV

C[C@H]([C@@H](O)Br)[C@@:1](C)([OH:2])[NH:3]C=O → C[C@H]([C@@H](O)Br)/[C:1](C)=[N:3]\C=O.[OH2:2] (loss of water): broken C1-O2, N3-H4; formed O2-H4; energy change 0.96 ± 0.03 eV; Ea = 2.41 ± 0.03 eV

C[C@H]([C@@H](O)Br)[C@@:1](C)([OH:2])[NH:3]C=O → C[C@H]([C@@H](O)Br)/[C:1](C)=[N:3]/C=O.[OH2:2] (loss of water): broken C1-O2, N3-H4; formed O2-H4; energy change 1.00 ± 0.03 eV; Ea = 2.74 ± 0.03 eV

CC(C)(O)[CH2:3][N:2](C)[O:1]C → CC(C)(O)/[CH:3]=[N:2]/C.C[OH:1] (loss of methanol): broken O1-N2, C3-H4; formed O1-H4; energy change -0.86 ± 0.03 eV; Ea = 2.58 ± 0.03 eV

CC(C)(O)C[N:2]([O:1]C)[CH3:3] → CC(C)(O)C[N:2]=[CH2:3].C[OH:1] (loss of methanol): broken O1-N2, C3-H4; formed O1-H4; energy change -0.71 ± 0.03 eV; Ea = 2.62 ± 0.03 eV

CC(C)(O)[CH2:3][N:2](C)[O:1]C → CC(C)(O)/[CH:3]=[N:2]\C.C[OH:1] (loss of methanol): broken O1-N2, C3-H4; formed O1-H4; energy change -0.45 ± 0.03 eV; Ea = 2.69 ± 0.03 eV

CON(C)[CH2:1][C:2](C)(C)[OH:3] → CON(C)[CH:1]=[C:2](C)C.[OH2:3] (loss of water): broken C1-H4, C2-O3; formed O3-H4; energy change 0.66 ± 0.03 eV; Ea = 3.19 ± 0.03 eV

CC(=O)C[O:1][CH:2](C)[SH:3] → CC(=O)C[OH:1].C[CH:2]=[S:3] (fragmentation): broken O1-C2, S3-H4; formed O1-H4; energy change 0.61 ± 0.02 eV; Ea = 1.84 ± 0.02 eV

CC(=[O:1])[CH2:2][O:3][CH:4](C)S → CC([OH:1])=[CH2:2].C[C:4](S)=[O:3] (fragmentation): broken C2-O3, C4-H5; formed O1-H5; energy change 0.17 ± 0.02 eV; Ea = 2.54 ± 0.03 eV

CC(=O)CO[CH:1]([CH3:2])[SH:3] → CC(=O)CO[CH:1]=[CH2:2].[SH2:3] (loss of hydrogen sulfide): broken C1-S3, C2-H4; formed S3-H4; energy change 0.91 ± 0.02 eV; Ea = 2.65 ± 0.02 eV

CC(OC[C:2](=O)[CH3:1])[SH:3] → CC1OC[C:2](=O)[S:3]1.[CH4:1] (loss of methane): broken C1-C2, S3-H4; formed C1-H4, C2-S3; energy change -0.15 ± 0.02 eV; Ea = 2.97 ± 0.03 eV

CC(=[O:1])[CH2:2]OC(C)S → C/C([OH:1])=[CH:2]\OC(C)S ([1,3] hydrogen shift): broken C2-H3; formed O1-H3; energy change 0.49 ± 0.02 eV; Ea = 2.98 ± 0.02 eV

CC(=O)CO[CH:1]([CH3:2])[SH:3] → CC(=O)CO[CH:1]=[S:3].[CH4:2] (loss of methane): broken C1-C2, S3-H4; formed C2-H4; energy change 0.44 ± 0.02 eV; Ea = 3.89 ± 0.09 eV

N#CC(O)=[CH2:3].OC1(F)[NH:1][S:2]1 → N#CC(=[OH+])[CH2:3][NH:1]C(O)(F)[S-:2] (two become one): broken N1-S2; formed N1-C3; energy change 0.41 ± 0.09 eV; Ea = 1.89 ± 0.09 eV

CC[C@@:1]1(N)[SiH2]CC[C@H:3](Cl)[O:2]1 → CC[CH:1](N)[SiH2]CC[C:3](Cl)=[O:2] (rearrangement): broken C1-O2, C3-H4; formed C1-H4; energy change -0.16 ± 0.03 eV; Ea = 1.86 ± 0.03 eV

CC[C@]1([NH2:1])O[C@@H:2]([Cl:3])CC[SiH2]1 → CC[C@]12O[C@H:2](CC[SiH2]1)[NH:1]2.[ClH:3] (loss of hydrogen chloride): broken N1-H4, C2-Cl3; formed N1-C2, Cl3-H4; energy change 1.16 ± 0.03 eV; Ea = 2.49 ± 0.03 eV

CC[C@:1]1(N)[O:2][C@@H](Cl)CC[SiH2:3]1 → CC/[C:1](N)=[SiH:3]\CCC(Cl)[OH:2] (rearrangement): broken C1-O2, Si3-H4; formed O2-H4; energy change 1.23 ± 0.03 eV; Ea = 2.63 ± 0.03 eV

C[CH2:1][C@:2]1([NH2:3])O[C@@H](Cl)CC[SiH2]1 → C/[CH:1]=[C:2]1\OC(Cl)CC[SiH2]1.[NH3:3] (loss of ammonia): broken C1-H4, C2-N3; formed N3-H4; energy change 0.61 ± 0.03 eV; Ea = 3.48 ± 0.03 eV

C1CC([CH3:2])=C2B1C2=[CH2:1] → C1CC(=[CH2:2])C2=C([CH3:1])B12 ([1,5] hydrogen shift): broken C2-H3; formed C1-H3; energy change -0.83 ± 0.02 eV; Ea = 1.37 ± 0.02 eV

CC1=C2B(C[CH2:2]1)C2=[CH2:1] → CC1=[CH:2]CB2C1=C2[CH3:1] ([1,5] hydrogen shift): broken C2-H3; formed C1-H3; energy change -1.01 ± 0.02 eV; Ea = 2.28 ± 0.03 eV

NC(=[CH2:1])[CH:2]1ONC[PH:3][O:4]1 → N/C([CH3:1])=[CH:2]/ONC[P:3]=[O:4] (rearrangement): broken C2-O4, P3-H5; formed C1-H5; energy change 0.09 ± 0.03 eV; Ea = 1.79 ± 0.03 eV

N[C:2](C1OPC[NH:3]O1)=[CH2:1] → N[C@:2]1([CH3:1])[C@@H]2OPC[N:3]1O2 (rearrangement): broken N3-H4; formed C1-H4, C2-N3; energy change 0.06 ± 0.03 eV; Ea = 2.38 ± 0.03 eV

C=C(N)C1O[NH:1][CH2:2][PH:3]O1 → C=C(N)C(O[N:1]=[CH2:2])O[PH2:3] (rearrangement): broken N1-H4, C2-P3; formed P3-H4; energy change 0.49 ± 0.03 eV; Ea = 2.58 ± 0.03 eV

C=C(N)C1O[NH:1]C[PH:2]O1 → C=C(N)C1O[NH2+:1]C[P-:2]O1 (hydrogen shift): broken P2-H3; formed N1-H3; energy change 1.85 ± 0.03 eV; Ea = 2.63 ± 0.03 eV

C=C(N)[CH:1]1ONC[PH:2][O:3]1 → C=C(N)[C:1](ONC[PH2:2])=[O:3] (rearrangement): broken C1-H4, P2-O3; formed P2-H4; energy change -0.07 ± 0.03 eV; Ea = 3.09 ± 0.03 eV

CCC[CH2:1]/C(F)=[N:2]/CC → CCC/[CH:1]=C(\F)[NH:2]CC ([1,3] hydrogen shift): broken C1-H3; formed N2-H3; energy change 0.47 ± 0.03 eV; Ea = 3.10 ± 0.03 eV

CCCC/C(F)=[N:1]/[CH2:2][CH3:3] → CCCCC(F)=[NH:1].[CH2:2]=[CH2:3] (loss of ethylene): broken N1-C2, C3-H4; formed N1-H4; energy change 0.90 ± 0.03 eV; Ea = 3.37 ± 0.03 eV

CCCC/[C:1](F)=N/[CH2:2][CH3:3] → CCCC[C:1](F)(N=[CH2:2])[CH3:3] ([1,3] shift of a group): broken C2-C3; formed C1-C3; energy change 0.15 ± 0.03 eV; Ea = 3.60 ± 0.09 eV

C[C@H]1O[C@H:1]2[O:2][C@@:3]12[F:4] → C[C@H]1O[C@H:1]([F:4])[C:3]1=[O:2] (rearrangement): broken C1-O2, C3-F4; formed C1-F4; energy change -1.30 ± 0.02 eV; Ea = 0.76 ± 0.02 eV

C[C@H]1O[C@H:1]2[O:2][C@@:3]12F → CC(O[CH:1])[C:3](F)=[O:2] (rearrangement): broken C1-O2, C1-C3; energy change 0.38 ± 0.02 eV; Ea = 0.79 ± 0.02 eV

C[C@H:1]1O[C@H:2]2[O:3][C@@:4]12F → C[C@H:1]1O[C@@H:2]1[C:4](F)=[O:3] (rearrangement): broken C1-C4, C2-O3; formed C1-C2; energy change -1.66 ± 0.02 eV; Ea = 1.27 ± 0.02 eV

C[C@H:1]1[O:2][C@H:3]2[O:4][C@@:5]12[F:6] → C[CH:1]([C:5]([CH:3]=[O:2])=[O:4])[F:6] (rearrangement): broken C1-O2, C3-O4, C5-F6; formed C1-F6; energy change -1.69 ± 0.02 eV; Ea = 1.40 ± 0.02 eV

C[C@H:1]1[O:2][C@H:3]2O[C@@:4]12F → C/[CH:1]=[C:4](\F)O[CH:3]=[O:2] (rearrangement): broken C1-O2, C3-C4; energy change -1.81 ± 0.02 eV; Ea = 1.89 ± 0.02 eV

C[C:1](=O)[O:2][C:3]1([Br:4])CCOC1 → C1C[C:3](=[O:2])CO1.C[C:1](=O)[Br:4] (fragmentation): broken C1-O2, C3-Br4; formed C1-Br4; energy change 0.63 ± 0.03 eV; Ea = 1.49 ± 0.03 eV

CC(=O)O[C:1]1([Br:2])CCO[CH2:3]1 → CC(=O)O[C:1]1=[CH:3]OCC1.[BrH:2] (loss of hydrogen bromide): broken C1-Br2, C3-H4; formed Br2-H4; energy change 0.87 ± 0.03 eV; Ea = 1.77 ± 0.03 eV

CC(=[O:1])[O:2][C:3]1(Br)COC[CH2:4]1 → Br[C:3]1=[CH:4]COC1.CC([OH:1])=[O:2] (loss of acetic acid): broken O2-C3, C4-H5; formed O1-H5; energy change 0.65 ± 0.03 eV; Ea = 2.21 ± 0.03 eV

CC(=O)[O:1][C:2]1(Br)CCO[CH2:3]1 → Br[C:2]1=[CH:3]OCC1.CC(=O)[OH:1] (loss of acetic acid): broken O1-C2, C3-H4; formed O1-H4; energy change 0.56 ± 0.03 eV; Ea = 3.05 ± 0.03 eV

BrC1(OC([CH3:1])=[O:2])CCOC1 → BrC1(OC(=[CH2:1])[OH:2])CCOC1 ([1,3] hydrogen shift): broken C1-H3; formed O2-H3; energy change 1.15 ± 0.03 eV; Ea = 3.29 ± 0.03 eV

CC(=O)OC1(Br)C[O:3][CH2:2][CH2:1]1 → CC(=O)OC(Br)(C[OH:3])[CH:1]=[CH2:2] (rearrangement): broken C1-H4, C2-O3; formed O3-H4; energy change 0.45 ± 0.03 eV; Ea = 3.65 ± 0.03 eV